Easiest reactions found, calculated (gas phase, electronic energies; products in contact; closed-shell steps only)

C/C=N/C(C)(Br)/C=C/NN

| product | barrier (kcal/mol) | reaction energy (kcal/mol) |
|---|---|---|
| C/C=N/C(C)(Br)C/C=N/N | 60.8 ± 0.7 | -8.1 ± 0.7 |
| C=CN1[C@@H](CNN)[C@@]1(C)Br | 66.0 ± 0.7 | 27.0 ± 0.7 |
| C/C=N/C(C)=C/C[NH+]=N.[Br-] | 84.3 ± 2.1 | 47.5 ± 2.1 |